[1,4] shift of a group: 4 computed examples (gas phase, electronic energies; closed-shell steps only; from a machine-learned potential)

barrier, reaction energy in kcal/mol
FC1CCC=NN1>>F/C=[NH+]/[N-]C1CC1  99 ± 2  +66 ± 1
C=C(C)/C(=C\S)C(=C)Cl>>C=[C-]/C(=C/[SH+]Cl)C(=C)C  60 ± 1  +45 ± 1
OSC(=C=S)NCl>>[NH-]C(=C=[S+]Cl)SO  28 ± 2  -11 ± 1
C=C(SCBr)C(C)=N>>C=[S+][C-](CBr)C(C)=N  44 ± 1  +24 ± 1